Loss of formaldehyde, calculated (gas phase, electronic energies; products apart; closed-shell steps only; ±0.6 kcal/mol)

barrier, reaction energy in kcal/mol
CC(CO)C1=C(O)N1CO → C=O.C[C@H](CO)[C@@H]1N=C1O: 14.4, -16.4
C=C=C(CO)C(C)Cl → C=O.CC#CC(C)Cl: 43.9, 18.9
COC(OC(C)(C)C)C(C)=O → C/C(O)=C\OC(C)(C)C.C=O: 57.2, 25.5
COCc1ccc(Br)[nH]1 → C=C1CC=C(Br)N1.C=O: 60.3, 29.7
CC(=O)Nc1ccc(CO)[nH]1 → C=O.CC(=O)Nc1ccc[nH]1: 73.2, 21.1
CC(C)C(C)(C)PCO → C=O.CC(C)C(C)(C)P: 79.8, 18.5